Isomers by computed energy, kcal/mol (gas phase, no zero-point energy; best shapes found; ±0.6 kcal/mol)

isomer,energy
OCO[N+]1=CC=CCO1,0.0
C=C/C=C\[N+](=O)OCO,12.6
C=C=C/C=[N+](\O)OCO,18.2
C=CC(=C)[N+](=O)OCO,19.5

---

isomer,energy
C[C@]1(ON)CO[C@H](N)C1,0.0
CC(C=O)(CCN)ON,5.6
CC(CO)(CC=N)ON,10.4
CC1(ON)CCNOC1,36.2

---

isomer,energy
CC(C)[C@]1(S)CCC[C@@]1(F)Cl,0.0
CCCC(F)(Cl)C(=S)C(C)C,11.8
CCCC(F)(Cl)C(S)=C(C)C,16.1
C/C=C\[C@](F)(Cl)[C@@H](S)C(C)C,19.4

---

isomer,energy
C=N[C@@](C)(CC)[Si@H](C)F,0.0
C/C=C(\C)[SiH](C)NCF,20.2
C=C(CC)[SiH](C)NCF,22.6
CC[C@]1(C)N(CF)[Si@H]1C,47.4
CC/C(C)=[N+](\CF)[SiH-]C,68.8